[1,4] hydrogen shift, calculated barrier and reaction energy (electronic energies, gas phase; closed-shell steps only)

(barrier, reaction energy; kJ/mol)
CC(=O)C(Cl)CC[O-] | C/C([O-])=C(/Cl)CCO | 26 ± 2 | -37 ± 2
C/C=C/C(N)=C/N | CC/C=C(\[NH-])C=[NH2+] | 255 ± 2 | 122 ± 9
CC(N)([O-])CO | CC(N)(O)C[O-] | 15 ± 2 | 8 ± 2
[O-]CCC(F)Cl | OCC[C-](F)Cl | 67 ± 2 | 45 ± 2
[O-]CCC(Cl)c1cccs1 | OCC[C-](Cl)c1cccs1 | 49 ± 3 | 5 ± 3
[O-]CCC(Cl)C(F)F | OCC[C-](Cl)C(F)F | 53 ± 2 | 27 ± 2
CC(=O)NCC(C)(N)[O-] | C/C([O-])=N/CC(C)(N)O | 12 ± 3 | -29 ± 3
Cc1ccc(C(Cl)CC[O-])cc1 | Cc1ccc([C-](Cl)CCO)cc1 | 58 ± 4 | 13 ± 4
CC#CC(Cl)CC[O-] | C[C-]=C=C(Cl)CCO | 31 ± 2 | 2 ± 2
[O-]CCC(Cl)c1ccc(C(F)(F)F)cc1 | OCC[C-](Cl)c1ccc(C(F)(F)F)cc1 | 41 ± 4 | -19 ± 4
C[C@@H]1CC=C(C(N)=C=S)[C@H]1Cl | C[C@@H]1CC/C(=C(\[NH-])C#[S+])[C@H]1Cl | 264 ± 3 | 168 ± 9
CCC(C)=C=C(NC)OC | C=[O+][C-](/C=C(\C)CC)NC | 171 ± 3 | 126 ± 9
CC(Cl)CC[O-] | C[C-](Cl)CCO | 77 ± 2 | 62 ± 2
CN(C)C(Cl)CC[O-] | CN(C)[C-](Cl)CCO | 84 ± 2 | 64 ± 2
CC(N=O)=C1NCN1 | C/C(=[NH+]\[O-])C1=NCN1 | 107 ± 2 | -23 ± 2
NC/N=C/N1CS1 | NCN[CH-][N+]1=CS1 | 216 ± 2 | 199 ± 2